Calculated reactions, lowest barriers found (gas phase, no zero-point energy; products apart; closed-shell steps only)

Reactions of NCC(CCl)CCO
1. C=C(CN)CCO.Cl; barrier 59.4 ± 0.6 kcal/mol   ΔE = +16.2 ± 0.6 kcal/mol
2. C=C(CCl)CCO.N; barrier 69.4 ± 0.6 kcal/mol   ΔE = +14.4 ± 0.6 kcal/mol
3. C=CC(CN)CCl.O; barrier 70.5 ± 0.6 kcal/mol   ΔE = +12.2 ± 0.6 kcal/mol
4. NCCC(Cl)CCO; barrier 73.0 ± 0.6 kcal/mol   ΔE = -2.5 ± 0.6 kcal/mol
5. CN.OCC/C=C/Cl; barrier 83.3 ± 2.1 kcal/mol   ΔE = +25.1 ± 0.6 kcal/mol
6. C=O.CC(CN)CCl; barrier 92.4 ± 0.6 kcal/mol   ΔE = +17.3 ± 0.6 kcal/mol
7. C=N.OCCCCCl; barrier 101.4 ± 0.6 kcal/mol   ΔE = +21.9 ± 0.6 kcal/mol